Easiest calculated reactions found for CC(=O)C(C)=C=O, by partner (gas phase, no zero-point energy; relative to separate molecules; ±3 kJ/mol)

- hydroxyborane → C/C(C=O)=C(\C)OBO (barrier -2 kJ/mol, reaction energy -201 kJ/mol)
- nitrone → CC(=O)/C(C)=C1\OCN(C)O1 (barrier 34 kJ/mol, reaction energy -87 kJ/mol)
- 1,3-butadiene → CC(=O)C1(C)CC=CCC1=O (barrier 120 kJ/mol, reaction energy -168 kJ/mol)
- N,N-dimethylvinylamine → C=C(OC(C)N(C)C)C(C)=C=O (barrier 142 kJ/mol, reaction energy 1 kJ/mol)
- hydrogen sulfide → CC(=C=O)C(C)(O)S (barrier 150 kJ/mol, reaction energy 1 kJ/mol)